Calculated relative energies of isomers, kcal/mol (gas phase, no zero-point energy; best shapes found; from a machine-learned potential)

C#C/C(C)=C\C=O  0.0
CC1=C=COC=C1  21.8 ± 0.3
C#CC(C)=C=CO  26.5 ± 0.3

CSC1=C(Cl)C1C  0.0
C/C=C(/Cl)[C]SC  7.5 ± 0.5
C/C=C(\[C]Cl)SC  25.1 ± 2.1

COC1=C(N)CCC(C)(O)C1  0.0
CO/C(C)=C(\N)CCC(C)=O  8.9 ± 0.8
COC1=C([NH3+])[CH-]CC(C)(O)C1  63.5 ± 0.8

CC(=O)N(C)C=O  0.0
CN1C(=O)CC1O  18.0 ± 0.5
C=C(O)N(C)C=O  18.4 ± 0.5
C=C1OC(O)N1C  43.1 ± 0.5